Isomers, calculated energies in kJ/mol (gas phase, electronic energies; best shapes found; ±3 kJ/mol)

isomer,energy
C=CC(=O)/N=C(/C)N,0
CC(=N)/N=C1\CCO1,108
C/C(N)=N/C1=CCO1,143
CC(=N)N=C=CCO,165
C=C(N)NC1=CCO1,214

isomer,energy
N=C(N)C(Cl)CC(N)=S,0
N=C1C[C@@H](Cl)[C@@H](N)NS1,76
N[C@]12C[C@@H](Cl)[C@H](NS1)N2,87
N[C@@H]1[C@H](Cl)C[C@@]2(N)SN12,144
N=C1C[C@@H](Cl)[C@@H]([NH3+])[N-]S1,262

isomer,energy
C/C(S)=N/C(=O)C=C=O,0
CC(=S)NC(O)=C=C=O,56
C/C(S)=N/C(O)=C=C=O,102
CC(=S)/N=C(\O)C#CO,165
CC1=NC(=O)C([C]O)S1,167
C/C(S)=N/C(=O)C#CO,168

isomer,energy
COCCC1(CSC)SS1,0
COCCC(CSC)=S=S,18
COC/C=C(/CSC)SS,21
COCC(S)C(=S)CSC,21

isomer,energy
C=C1[C@@H](N)OC[C@H](N)C1(C)C,0
CC1(C)[C@H](C=N)COC[C@@H]1N,10
CC1(C)[C@@H](N)COC[C@@H]1C=N,12
CC1(C)/C(=C/N)COCC1N,14
C=C(CN)C(C)(C)C(N)C=O,39
C[C@@]12C[C@]1(CN)COC[C@H]2N,64
CC(C)=C(CN)COCC=N,102

isomer,energy
CC1CCC=CN1CBr,0
C/C=C/C/C=C\NCBr,78
C/C=C\CC/C=N/CBr,78
C=CCCC/C=N/CBr,96
CC1CCCC=[N+]1[CH-]Br,159